Calculated barriers for different R in [R]N1C(=O)CC(=O)NC1=O (gas phase, electronic energies; closed-shell steps only; lowest routes found; ±0.8 kcal/mol)

R = cyanomethyl: N#CCN1C(=O)CC(=O)NC1=O → N#CCN(C(N)=O)C(=O)C=C=O

| R | barrier (kcal/mol) | reaction energy (kcal/mol) |
|---|---|---|
| dihydroxyboryl | 72.6 | 31.7 |
| difluoromethyl | 72.8 | 32.1 |
| silyl | 73.0 | 26.4 |
| cyanomethyl | 73.6 | 30.2 |
| chloro | 73.6 | 25.0 |
| bromo | 73.6 | 27.9 |
| fluoromethyl | 73.7 | 26.4 |
| methoxy | 73.8 | 24.9 |
| methoxycarbonyl | 74.0 | 24.4 |
| fluoro | 74.0 | 21.8 |
| trimethylsilyl | 74.1 | 29.9 |
| cyclopropyl | 74.2 | 29.9 |
| trifluoromethoxy | 75.1 | 24.6 |
| tert-butyl | 75.9 | 34.2 |